Computed reactant, transition state and product (gas phase, no zero-point energy; ±2 kJ/mol)

B/C(C)=C1/CN1C → CC1=C2C[N+]2(C)[BH2-]1 (ring closure (ring of 4))

17
reactant, positions in Å
B 0.62 -1.71 1.00
C -0.32 -1.06 -0.00
C -1.59 -1.71 -0.49
C 0.03 0.14 -0.50
C -0.28 1.36 -1.23
N 0.95 1.14 -0.42
C 1.16 1.87 0.82
H 0.38 -2.78 1.46
H 1.62 -1.14 1.33
H -2.27 -1.92 0.34
H -2.13 -1.07 -1.20
H -1.38 -2.66 -0.98
H -0.12 1.46 -2.29
H -1.05 2.00 -0.81
H 1.60 2.84 0.60
H 1.84 1.30 1.45
H 0.22 2.01 1.36

17
transition state, 88 kJ/mol above the reactant
B 0.77 -1.17 0.52
C -0.75 -0.97 0.16
C -1.95 -1.81 -0.05
C -0.50 0.26 -0.28
C -0.03 1.20 -1.26
N 0.94 0.71 -0.22
C 1.21 1.73 0.78
H 1.39 -1.89 -0.21
H 1.22 -0.92 1.60
H -2.40 -2.10 0.90
H -2.71 -1.31 -0.65
H -1.66 -2.74 -0.55
H 0.15 0.86 -2.28
H -0.28 2.24 -1.15
H 1.93 2.44 0.38
H 1.63 1.26 1.67
H 0.30 2.28 1.07

17
product, 82 kJ/mol relative to the reactant
B 0.81 -0.95 0.39
C -0.77 -0.94 0.16
C -1.89 -1.89 -0.06
C -0.69 0.36 -0.18
C -0.06 1.14 -1.21
N 0.81 0.69 -0.08
C 1.16 1.76 0.85
H 1.36 -1.61 -0.46
H 1.30 -0.97 1.48
H -2.27 -2.27 0.89
H -2.72 -1.44 -0.61
H -1.51 -2.75 -0.61
H 0.14 0.67 -2.17
H -0.18 2.21 -1.23
H 2.05 2.28 0.49
H 1.38 1.31 1.82
H 0.35 2.47 0.97

Changing bonds at start, saddle and product (Å; atoms numbered as listed): B1–N6 3.20, 2.03, 1.71